Isomers, calculated energies in kJ/mol (gas phase, electronic energies; best shapes found; machine-learned potential, ±3 kJ/mol)

| isomer | energy |
|---|---|
| NC(=O)C(=O)/C=C(\O)C(F)F | 0 |
| NC(=O)/C(O)=C/C(=O)C(F)F | 3 |
| NC(=O)C(=O)CC(=O)C(F)F | 15 |
| N=C1OC(O)(C(F)F)CC1=O | 54 |
| N=C(O)C(=O)CC(=O)C(F)F | 75 |
| NC1(O)OC(=C(F)F)CC1=O | 133 |
| O=C(CC1(O)NC1=O)C(F)F | 198 |

| isomer | energy |
|---|---|
| CC(=O)N/C(O)=C\C=O | 0 |
| CC(=O)NC(=O)CC=O | 3 |
| CC1=NC(=O)CC(O)O1 | 39 |
| C/C(O)=N\C(=O)CC=O | 58 |
| CC(=O)/N=C(/O)CC=O | 59 |
| C/C(O)=[NH+]/C([O-])=C\C=O | 124 |

| isomer | energy |
|---|---|
| CC(C)(C)/C(O)=C/C(=O)Cl | 0 |
| CC(C)(C)C(=O)CC(=O)Cl | 18 |
| CC1(C)OC1(C)CC(=O)Cl | 89 |

| isomer | energy |
|---|---|
| C=C(C)/C(O)=C/C(=O)OC(F)(F)F | 0 |
| C=C(C)C(=O)CC(=O)OC(F)(F)F | 16 |
| C=C1CC(O)(OC(F)(F)F)CC1=O | 24 |
| CC1COC(OC(F)(F)F)=CC1=O | 38 |
| C=C(C)/C(O)=C\C(=O)OC(F)(F)F | 48 |
| C=C1COC(OC(F)(F)F)CC1=O | 75 |
| CC1=C(CC(=O)OC(F)(F)F)OC1 | 130 |